Addition: 25 computed examples (gas phase, no zero-point energy; relative to separate molecules; closed-shell steps only; machine-learned potential)

barrier, reaction energy in kcal/mol
Br.C=CC(=O)CS>>O=C(CS)CCBr  37.2 ± 0.5  -20.6 ± 0.5
C=CC(=O)CCC#N.C=CO>>C=COC(C)C(=O)CCC#N  55.1 ± 0.8  -16.9 ± 0.8
CC(=O)/C=C/CF.O=CO>>CC(=O)CC(CF)OC=O  29.0 ± 0.7  -16.3 ± 0.7
CC(=O)/C=C\C#N.S>>CC(=O)C(S)CC#N  51.5 ± 0.6  -19.6 ± 0.6
C/C(O)=C/CP.N=C(CN)NO>>C[C@H](O)[C@@H](CP)N/C(CN)=N\O  42.9 ± 0.8  -19.9 ± 0.8
C1=CCC=C1.C=CC(=O)CCC(=O)O>>C=CC(=O)CCC(=O)OC1C=CCC1  32.6 ± 0.6  -12.3 ± 0.6
C1=CCC=C1.CC(=O)/C=C/O>>CC(=O)C[C@H](O)[C@H]1C=C=CC1  91.1 ± 2.1  43.8 ± 2.0
C=CC(=O)CCO.C=COC>>C=C/C(=C/CO)OC(C)OC  36.1 ± 0.5  -6.1 ± 0.4
CC(=O)/C=C\CN.Cl>>CC(=O)CC(Cl)CN  33.0 ± 0.6  -20.9 ± 0.6
C=CCC(=O)C=C.Oc1ccccc1>>C=CC/C(O)=C/COc1ccccc1  28.4 ± 0.6  -6.5 ± 0.6
C=CC(=O)CCCO.[SiH4]>>OCCC/C(O)=C/C[SiH3]  38.6 ± 0.6  -19.9 ± 0.6
C=CC(=O)CC#CC.Oc1ccccc1>>CC#CCC(=O)C(C)Oc1ccccc1  52.6 ± 0.6  -16.4 ± 0.6
C=CC(=O)CCC#N.c1ccncc1>>C=C/C(=C/CC#N)OC1C=CN=CC1  58.2 ± 1.0  28.3 ± 1.0
C=CC(=O)C[SiH3].[SiH4]>>O=C(C[SiH3])CC[SiH3]  51.5 ± 0.5  -30.6 ± 0.5
C#N.CC(=O)/C=C/OC(F)(F)F>>C/C(=C/COC(F)(F)F)OC#N  58.6 ± 0.8  3.6 ± 0.8
C#N.C=CC(=O)CCC(=O)O>>C=C=C(CCC(=O)O)OC=N  54.4 ± 0.8  19.4 ± 0.8
C=CC(=O)Cc1cccs1.c1c[nH]cn1>>C=CC(O)(Cc1cccs1)n1ccnc1  46.5 ± 1.1  -9.8 ± 1.1
C=CC(=O)CCF.CP(C)C>>CP(C)CC/C=C(\O)CCF  53.5 ± 0.8  -10.6 ± 0.8
O=C=C=C(F)Cl.OCCC(=S)Br>>O=C(/C=C(/F)Cl)OCCC(=S)Br  30.3 ± 0.8  -48.5 ± 0.8
C=CC(=O)CCCO.C=P>>C=PO/C(=C\C)CCCO  34.2 ± 0.7  -27.3 ± 0.7
COc1ccc(/C=C/C(C)=O)cc1.F>>COC1=CC=C(/C=C/C(C)=O)C(F)C1  57.9 ± 1.0  14.6 ± 1.0
C=CC(=O)CC(C)=O.O>>C=CC(O)(O)CC(C)=O  35.1 ± 0.4  -9.0 ± 0.4
C=C/C=C/C(C)=O.F>>CC(=O)C/C=C/CF  65.2 ± 0.6  -5.4 ± 0.6
CC(=O)/C=C/[Si](C)(C)C.CS>>CSC(/C=C(\C)O)[Si](C)(C)C  45.6 ± 0.8  -12.1 ± 0.8
CS/C=C/C(C)=O.O=CO>>CSCC(OC=O)C(C)=O  41.5 ± 0.7  -9.8 ± 0.7